Computed reactions and their energies (gas phase, no zero-point energy; products apart; closed-shell steps only; from a machine-learned potential, ±0.03 eV)

Reactions of CCC#CC(N)C(=O)CO

| product | reaction energy (eV) | kind |
|---|---|---|
| CCC1=C=C(N)C(CO)O1 | +0.65 |  |
| CC/C=C1/OCC(=O)C1N | -0.88 |  |
| CCC#C/C(N)=C(\O)CO | +0.14 | [1,3] hydrogen shift |
| CCC#CC(N)/C(O)=C\O | +0.47 | [1,3] hydrogen shift |
| CCC#CC=N.O=CCO | +1.01 |  |
| CCC1=CC(N)C(=O)CO1 | -1.14 |  |
| CC[C@H]1OCC(=O)[C@H]2[NH2+][C-]12 | +1.52 |  |

* * *

Reactions of N=C=C=C(P)C#CCCl

| product | reaction energy (eV) | kind |
|---|---|---|
| N#CC1=C(P)C/1=C\CCl | -0.81 |  |
| N=C=CC(=P)C#CCCl | -0.83 | [1,3] hydrogen shift |
| NC#CC(=P)C#CCCl | -0.23 | [1,5] hydrogen shift |
| N=C=C1PC1C#CCCl | -0.33 |  |
| N=CC1=C(P)C1=C=CCl | +0.47 |  |
| N=C=C=C1P/C1=C/CCl | -0.15 |  |

* * *

Reactions of C=C1CC2=C(F)C1O2

| product | reaction energy (eV) | kind |
|---|---|---|
| C=C1C=C(F)C(=O)C1 | -4.66 | ring opening |

* * *

Reactions of C/N=C(S)\C=C(\C)[SiH3]

| product | reaction energy (eV) | kind |
|---|---|---|
| CNC(=S)/C=C(/C)[SiH3] | -0.63 | [1,3] hydrogen shift |
| C=N/C(S)=C\C(C)[SiH3] | +0.08 | [1,5] hydrogen shift |
| CN/C(S)=C\C(C)=[SiH2] | +0.93 | [1,5] hydrogen shift |
| C/N=C1/S[C@H]1[C@H](C)[SiH3] | +0.28 |  |